Computed reactions and their energies (gas phase, electronic energies; relative to separate molecules; ±0.5 kcal/mol)

Start: C[C@H]1[C@@H]2P[C@]12C#N
→ C/C=C(\C#N)C=P: ΔE -16.2 kcal/mol
→ C=CC1PC1=C=N: ΔE 19.0 kcal/mol

Start: C=C=NSN=C.NCC1CC1
→ C=NS[N-]C(=C)[NH2+]CC1CC1: ΔE 4.2 kcal/mol